Isomers, calculated energies in eV (gas phase, electronic energies; best shapes found; ±0.02 eV)

| isomer | energy |
|---|---|
| C=NC(=O)NCO | 0.00 |
| CN1OCNC1=O | 1.21 |
| CN1OCN=C1O | 1.77 |

| isomer | energy |
|---|---|
| CO/C(C)=C/C(F)F | 0.00 |
| CO/C=C(/C)C(F)F | 0.16 |
| COC/C=C/C(F)F | 0.39 |
| COC(C)C=C(F)F | 0.43 |
| COCCC=C(F)F | 0.52 |
| CO[C@H]1C[C@@H]1C(F)F | 0.58 |
| [CH2-]/[O+]=C/CCC(F)F | 2.36 |